Easiest reactions found, calculated (gas phase, no zero-point energy; from a machine-learned potential, ±0.5 kcal/mol)

**C[C@]1(F)O[C@]12CO2**
* CC1(F)OCC1=O, activation energy 41.1 kcal/mol; reaction energy -32.0 kcal/mol
* CC(=O)C1(F)CO1, activation energy 41.3 kcal/mol; reaction energy -26.1 kcal/mol
* CC1(F)COC1=O, activation energy 42.7 kcal/mol; reaction energy -45.4 kcal/mol
* C[C@]1(F)O[C@H]1C=O, activation energy 57.5 kcal/mol; reaction energy -26.8 kcal/mol